Calculated reaction energies (gas phase, no zero-point energy; products apart; closed-shell steps only; ±0.8 kcal/mol)

Reactions of CC1=C=C2CC2=C(Cl)O1

| product | reaction energy (kcal/mol) |
|---|---|
| CC#CC1=C(C(=O)Cl)C1 | -48 |
| CC(=O)C#CCC#CCl | -45 |

* * *

Reactions of COC(CF)(COC(C)=O)OC

| product | reaction energy (kcal/mol) |
|---|---|
| CO.CO/C(=C/OC(C)=O)CF | +22 |
| C=C(O)OCC(CF)(OC)OC | +30 |
| C=C=O.COC(CO)(CF)OC | +42 |
| CF.COC(=COC(C)=O)OC | +28 |
| COC(CO)(OC)C(F)C(C)=O | +11 |
| COC(=CF)OC.COC(C)=O | +30 |
| COCC(CF)(OC)OC.[C-]#[O+] | +33 |

* * *

Reactions of C/C(N)=C(/CC=N)OCO

| product | reaction energy (kcal/mol) |
|---|---|
| C=O.CC(N)C(=O)CC=N | +9 |

* * *

Reactions of COC(CCN)(OC)OC(F)(F)F

| product | reaction energy (kcal/mol) |
|---|---|
| COC1(OC)CCNC(F)(F)O1.F | -4 |